Loss of water: 10 computed examples (gas phase, electronic energies; products apart; closed-shell steps only; machine-learned potential, ±0.6 kcal/mol)

(reaction energy; kcal/mol)
COC(=S)C/C(N)=C/CO → C=CC(=N)CC(=S)OC.O: 11
C=C(F)CC(C)C(C)(O)O → C=C(F)CC(C)C(C)=O.O: 9
NC1(O)CC=C1[SiH3] → N=C1CC=C1[SiH3].O: 11
CNNC(O)CCl → CN/N=C\CCl.O: 8
CC(O)C/C(O)=N\CN → C/C=C/C(O)=N\CN.O: 12
O=CCC1(O)C=CC1 → O.O=C/C=C1/C=CC1: 10
C=C=C(CN)C(C)O → C=C=C(C=C)CN.O: 15
CC1=C(C(O)C=S)CNC1 → C=C1CNC/C1=C/C=S.O: 11
OC1CCOC1=S → O.S=C1C=CCO1: 10
C=C[C@@](C)(O)[C@H](C)CF → C=C=C(C)C(C)CF.O: 24